[R]c1cc(C(C)C)n[nH]1 ([1,5] hydrogen shift): computed barriers for 5 substituents R (electronic energies, gas phase; lowest routes found; ±0.8 kcal/mol)

R = dimethylphosphino: CC(C)c1cc(P(C)C)[nH]n1 → CC(C)c1cc(P(C)C)n[nH]1

barrier, kcal/mol
CC(C)c1cc(N)[nH]n1 → CC(C)c1cc(N)n[nH]1: 46.0
CC(C)c1cc(OC(F)(F)F)[nH]n1 → CC(C)c1cc(OC(F)(F)F)n[nH]1: 48.5
CC(C)c1cc[nH]n1 → CC(C)c1ccn[nH]1: 49.9
CC(C)c1cc(CC#N)[nH]n1 → CC(C)c1cc(CC#N)n[nH]1: 50.6
CC(C)c1cc(P(C)C)[nH]n1 → CC(C)c1cc(P(C)C)n[nH]1: 52.2